Loss of hydrogen fluoride, calculated barrier (electronic energies, gas phase; closed-shell steps only)

barrier in kJ/mol
C[C@@]12C[C@@H]1NN2F>>CC1=NN[C]C1.F  138 ± 2
C[Si](C)(C)CC(=O)F>>C[Si](C)(C)C=C=O.F  223 ± 2
CS(=O)CC(=O)F>>CS(=O)C=C=O.F  250 ± 2
O=C(F)Cc1ccco1>>F.O=C=Cc1ccco1  256 ± 3
C[C@@H]1C[C@](F)(N=S)O1>>CC1C=C(N=S)O1.F  261 ± 9
O=C(F)CC(F)(F)F>>F.O=C=CC(F)(F)F  265 ± 2
N#CCCC(=O)F>>F.N#CCC=C=O  275 ± 2
O=C(F)COC(F)(F)F>>F.O=C=COC(F)(F)F  276 ± 3
C=C(F)C(=S)C(C)=O>>C#CC(=S)C(C)=O.F  336 ± 2
NC/C(F)=C\C=O>>F.NC=C=CC=O  338 ± 2